Computed reactions and their energies (electronic energies, gas phase; products apart)

reactant: OCC[CH:2]1C=CC=[CH:1]1
product: OCC[C:2]1=CC=C[CH2:1]1
bonds: broken C2–H3; formed C1–H3
reaction energy: -12 ± 1 kJ/mol

reactant: C1=[CH:1]C(CC[OH:3])[CH:2]=C1
product: C1=C[C@H:2]2[C@H](CC[O:3]2)[CH2:1]1
bonds: broken O3–H4; formed C1–H4, C2–O3
reaction energy: -35 ± 1 kJ/mol

reactant: C1=C[CH:2]=[CH:1]C1CC[OH:3]
product: C1=C[CH2:2][C@H:1]2[C@@H]1CC[O:3]2
bonds: broken O3–H4; formed C1–O3, C2–H4
reaction energy: -36 ± 1 kJ/mol

reactant: C1=CC([CH2:1][CH2:2][OH:3])C=C1
product: C1=CC([CH:1]=[CH2:2])C=C1.[OH2:3]
bonds: broken C1–H4, C2–O3; formed O3–H4
reaction energy: 52 ± 1 kJ/mol

reactant: OB(O)[CH:2]1C=CC=[CH:1]1
product: OB(O)[C:2]1=CC=C[CH2:1]1
bonds: broken C2–H3; formed C1–H3
reaction energy: -8 ± 2 kJ/mol

reactant: FC(F)(F)c1ccc([CH:2]2C=CC=[CH:1]2)cc1
product: FC(F)(F)c1ccc([C:2]2=CC=C[CH2:1]2)cc1
bonds: broken C2–H3; formed C1–H3
reaction energy: -23 ± 4 kJ/mol

reactant: C1=[CH:1]C(O[c:3]2cccc[cH:4]2)[CH:2]=C1
product: C1=C[C@:3]23O[C@@H]4[C@H:1]2C=C[C@@H:2]4[C@@H:4]3C=C1
bonds: formed C1–C3, C2–C4
reaction energy: 139 ± 2 kJ/mol

reactant: C1=CC(Oc2c[cH:2]cc[cH:3]2)[CH:1]=C1
product: C1=C[C@H]2OC3=C[C@H:2](C=C[CH2:3]3)[C:1]2=C1
bonds: broken C1–H4; formed C1–C2, C3–H4
reaction energy: 270 ± 2 kJ/mol

reactant: CS(=O)(=O)[CH:2]1C=CC=[CH:1]1
product: CS(=O)(=O)[C:2]1=CC=C[CH2:1]1
bonds: broken C2–H3; formed C1–H3
reaction energy: -9 ± 3 kJ/mol

reactant: O=S(C1C=CC=C1)([CH3:1])=[O:2]
product: O=S(C1C=CC=C1)(=[CH2:1])[OH:2]
bonds: broken C1–H3; formed O2–H3
reaction energy: 191 ± 3 kJ/mol

reactant: O=C(O)C[CH:2]1C=CC=[CH:1]1
product: O=C(O)C[C:2]1=CC=C[CH2:1]1
bonds: broken C2–H3; formed C1–H3
reaction energy: -7 ± 2 kJ/mol

reactant: O=C(CC1[CH:1]=CC=[CH:2]1)[OH:3]
product: O=C1C[C@H]2[C@H:1](C=C[CH2:2]2)[O:3]1
bonds: broken O3–H4; formed C1–O3, C2–H4
reaction energy: -24 ± 2 kJ/mol

reactant: O[C:3](CC1[CH:1]=CC=[CH:2]1)=[O:4]
product: O[C@@:3]12C[C@H]3[C@@H:1]1C=C[C@H:2]3[O:4]2
bonds: formed C1–C3, C2–O4
reaction energy: 164 ± 2 kJ/mol

reactant: O=C(CC1C=C[CH:2]=[CH:1]1)[OH:3]
product: O=C1C[C@H]2C=C[CH2:2][C@H:1]2[O:3]1
bonds: broken O3–H4; formed C1–O3, C2–H4
reaction energy: -28 ± 2 kJ/mol

reactant: OC([CH2:3][CH:2]1C=C[CH:1]=C1)=[O:4]
product: OC(=[CH2:3])[O:4][CH:1]1C=C[CH:2]=C1
bonds: broken C2–C3; formed C1–O4
reaction energy: 161 ± 2 kJ/mol

reactant: O=[C:3](CC1[CH:1]=CC=[CH:2]1)[OH:4]
product: O=[C:3]1C[C@H]2[C@@H:1]([OH:4])C=C[C@H:2]21
bonds: broken C3–O4; formed C1–O4, C2–C3
reaction energy: 107 ± 2 kJ/mol